Loss of ethylene, calculated reaction energy and barrier (gas phase, no zero-point energy; products apart, ions in contact; closed-shell steps only; ±3 kJ/mol)

(reaction energy, barrier; kJ/mol)
- C[C@@H]1C[C@H]1[CH+]c1ccc(Cl)cc1 → C=C.C=C[CH+]c1ccc(Cl)cc1: +104, 190
- CCC(=O)N(CC)C(Cl)OC → C=C.CCC(=O)NC(Cl)OC: +89, 382
- CCN1C(=O)CCC1C → C=C.CC1CCC(=O)N1: +103, 372
- C=C(CC)C1=NS1 → C=C.C=C=C1NS1: +227, 292
- C=N[C@@](O)(CC)[C@H](C)O → C/N=C(\O)C(C)O.C=C: +84, 257
- CCC1(C)NCCC1=O → C=C.CC1=C(O)CCN1: +167, 256